Ring closure (ring of 4): 12 computed examples (gas phase, electronic energies; closed-shell steps only; machine-learned potential, ±0.6 kcal/mol)

barrier, reaction energy in kcal/mol
CCNC(=C=O)C(Br)=C=O>>CCNC1=C(Br)C(=O)C1=O  10.8  -29.7
C=CC(=S)/C(C)=C/OC>>C=CC1=C(C)C(OC)S1  20.8  +3.8
CC=C=C(C)/N=C/O>>C/C=C1\C(C)=NC1O  28.6  -2.1
C=C(C=N)/N=C/C=O>>N=CC1=NC(C=O)C1  39.1  +5.9
C=C/C(N)=C(\C=O)CC>>CCC1(C=O)CC=C1N  39.4  +12.4
O=C/C=C\NC(O)O>>OC(O)NC1C=CO1  43.1  +31.6
C=CC(C)(O)/C(=C/C)C(=C)C>>C=C[C@@](C)(O)C1=C(C)C[C@H]1C  45.0  +4.0
C=N/C([SiH2][SiH2]C)=C(\F)CC>>CCC1(F)CN=C1[SiH2][SiH2]C  48.3  +3.0
CC(C)=CC(=N)[SiH3]>>CC1(C)C=C([SiH3])N1  51.7  +12.7
C=C/C(Cl)=C(/C)O>>CC1(O)CC=C1Cl  52.7  +9.0
C=C(O)C1=C(C)N(C)N1C>>CN1C2=C(O)CC2(C)N1C  59.0  +41.7
C=C1C=CO[C@@H]2S[C@]12C>>C[C@]12S[C@H]1O[C@H]1C=C2C1  83.2  +62.5